Calculated barriers (gas phase, electronic energies; closed-shell steps only; from a machine-learned potential)

From C/C(F)=C(/F)[C@H]1C[C@@H]1C
* C=C(C)/C=C(/F)C(C)F, barrier 59.2 ± 2.1 kcal/mol

From C=NOC(F)(CC)CF
* C#N.CCC(O)(F)CF, barrier 53.9 ± 0.6 kcal/mol
* C=NO/C(=C\C)CF.F, barrier 60.1 ± 0.6 kcal/mol
* C/C=C(\F)CF.CN=O, barrier 66.4 ± 0.6 kcal/mol
* C/C=C(/F)CF.CN=O, barrier 70.7 ± 0.6 kcal/mol
* CC/C(F)=C/F.CN=O, barrier 73.3 ± 0.7 kcal/mol